Computed reactions, easiest found (electronic energies, gas phase; reactants and products apart; from a machine-learned potential)

From C[Si](C)(C)/C=C\C#N.P

| product | barrier (eV) | reaction energy (eV) | kind |
|---|---|---|---|
| C[Si](C)(C)/C=C\C(=N)P | 2.26 ± 0.03 | -0.17 ± 0.03 | addition |
| C[Si](C)(C)C(P)C=C=N | 2.53 ± 0.03 | 0.06 ± 0.03 | addition |
| C.C[Si](C)(P)/C=C\C#N | 3.06 ± 0.03 | -0.29 ± 0.03 |  |


From CS/C=C\C#N.c1ccoc1

| product | barrier (eV) | reaction energy (eV) | kind |
|---|---|---|---|
| CS/C=C\C1=N[C@H]2C=C[C@@H]1O2 | 1.45 ± 0.03 | 0.57 ± 0.03 | [4+2] cycloaddition |
| CS[C@H]1C=C=N[C@@H]2C=CO[C@@H]21 | 1.88 ± 0.03 | 1.38 ± 0.03 | [4+2] cycloaddition |
| CS[C@H]1C=C=N[C@@H]2OC=C[C@@H]21 | 2.31 ± 0.03 | 1.30 ± 0.03 | [4+2] cycloaddition |
| CSC=C=C=NC1CC=CO1 | 2.61 ± 0.03 | 1.24 ± 0.03 | addition |
| CSC(C=C=N)c1ccco1 | 2.68 ± 0.03 | 0.10 ± 0.03 | addition |


From O=CC(O)=C=S.S=C=C1OCO1

| product | barrier (eV) | reaction energy (eV) | kind |
|---|---|---|---|
| O=CC(=O)C(=S)C1(C=S)OCO1 | 1.13 ± 0.09 | -1.70 ± 0.09 | addition |
| O=CC(=C=S)OC(S)=C1OCO1 | 1.15 ± 0.09 | -1.06 ± 0.09 | addition |


From C#CC/C=C/C#N.C=CN(C)C

| product | barrier (eV) | reaction energy (eV) | kind |
|---|---|---|---|
| C#C/C=C/[C@H](C#N)[C@H](C)N(C)C | 1.13 ± 0.04 | -0.87 ± 0.04 | addition |
| C#CC[C@H]1C=C=NC[C@H]1N(C)C | 2.10 ± 0.04 | 1.14 ± 0.04 | [4+2] cycloaddition |